Easiest calculated reactions found for C=C/C=C/[Si](C)(C)C, by partner (gas phase, electronic energies; reactants and products apart; machine-learned potential, ±0.8 kcal/mol)

furan: C[Si](C)(C)/C=C/[C@@H]1C[C@@H]2C=C[C@H]1O2, barrier 23.7 kcal/mol, ΔE -9.3 kcal/mol
performic acid: C=C[C@@H]1O[C@H]1[Si](C)(C)C.O=CO, barrier 14.5 kcal/mol, ΔE -44.6 kcal/mol
boron trifluoride: C[Si](C)(C)C(F)/C=C\CB(F)F, barrier 38.0 kcal/mol, ΔE +26.7 kcal/mol
formic acid: C=CC(C[Si](C)(C)C)OC=O, barrier 31.6 kcal/mol, ΔE -11.4 kcal/mol
hydrogen chloride: C[Si](C)(C)C/C=C\CCl, barrier 30.9 kcal/mol, ΔE -14.8 kcal/mol
ozone: C[Si](C)(C)/C=C/C1COOO1, barrier 3.8 kcal/mol, ΔE -52.2 kcal/mol
hydrogen cyanide: C[Si](C)(C)C1C=CCC=N1, barrier 27.1 kcal/mol, ΔE -23.7 kcal/mol
silane: C=CCC([SiH3])[Si](C)(C)C, barrier 50.0 kcal/mol, ΔE -25.8 kcal/mol